Calculated reaction energies (gas phase, no zero-point energy; closed-shell steps only; from a machine-learned potential, ±0.6 kcal/mol)

**C=C[C@@]1(C)[C@@H](C)[C@H]1Cl**
* C=C=C(C)C(Cl)CC, ΔE = 1.5 kcal/mol
* C=C=C(C)C(C)CCl, ΔE = 2.8 kcal/mol
* C=C[C@H](C)[C@H](Cl)C=C, ΔE = -4.9 kcal/mol
* C[C@]12CCC[C@H]1[C@H]2Cl, ΔE = -15.1 kcal/mol